Calculated reaction energies (gas phase, no zero-point energy; reactants and products apart; ±0.6 kcal/mol)

{
  "reactant": "N=C=C(/N=C/S)OCO",
  "reactions_kcal_mol": [
    {
      "product": "N=C1C(OCO)=NC1S",
      "reaction_energy": -17.9,
      "type": "ring closure (ring of 4)"
    },
    {
      "product": "N=C=C(NC=S)OCO",
      "reaction_energy": -4.5,
      "type": "[1,3] hydrogen shift"
    },
    {
      "product": "C=O.N=CC(=O)/N=C/S",
      "reaction_energy": -13.7,
      "type": "loss of formaldehyde"
    },
    {
      "product": "NC1=C(/N=C/S)OCO1",
      "reaction_energy": -25.7
    }
  ]
}

---

{
  "reactant": "CB(S)C=O.O=C1[BH2-][NH+]2CC12",
  "reactions_kcal_mol": [
    {
      "product": "CB(S)C(O)[N+]12[BH2-]C(=O)C1C2",
      "reaction_energy": -18.6,
      "type": "addition"
    },
    {
      "product": "CB(S)C(O)C1C2C(=O)[BH2-][NH+]21",
      "reaction_energy": -22.1,
      "type": "addition"
    }
  ]
}

---

{
  "reactant": "COC(C)(/C=C/N)CO",
  "reactions_kcal_mol": [
    {
      "product": "C/C(=C/CN)CO.C=O",
      "reaction_energy": 19.2,
      "type": "loss of formaldehyde"
    },
    {
      "product": "CO[C@@]1(C)CO[C@@H](N)C1",
      "reaction_energy": -10.8
    },
    {
      "product": "COC(C)(CO)CC=N",
      "reaction_energy": 0.4,
      "type": "[1,3] hydrogen shift"
    },
    {
      "product": "CC(/C=C/N)=C\\O.CO",
      "reaction_energy": 12.3,
      "type": "loss of methanol"
    },
    {
      "product": "COC(C)(/[C-]=C/[NH3+])CO",
      "reaction_energy": 70.8,
      "type": "[1,3] hydrogen shift"
    },
    {
      "product": "CO[C@@]1(C)CO[C@H]1CN",
      "reaction_energy": 12.5
    }
  ]
}

---

{
  "reactant": "CCC(CBr)C1=CS1",
  "reactions_kcal_mol": [
    {
      "product": "S=C1CCCC1CBr",
      "reaction_energy": -47.6
    },
    {
      "product": "CCC(C=C=S)CBr",
      "reaction_energy": -26.2
    },
    {
      "product": "CCC(=C=CS)CBr",
      "reaction_energy": -15.8
    },
    {
      "product": "CC[C@@H]1/C(=C/S)[C@H]1Br",
      "reaction_energy": -9.2
    }
  ]
}